Calculated reactions (gas phase, electronic energies; relative to separate molecules; ±0.8 kcal/mol)

CC(=N)B[OH:6].C[S:5][S:4][S:3][C:2]#[CH:1] → CC(=N)B[O:6][CH2:1][C:2](=[S:3])[S:5](C)=[S:4] (two become one): broken S3–S4, O6–H7; formed C1–O6, C1–H7, C2–S5; activation energy 52.0 kcal/mol; energy change -4.2 kcal/mol

CC(=N)B[OH:3].CSSS[C:2]#[CH:1] → CSSS[C:2](=[CH2:1])[O:3]BC(C)=N (addition): broken O3–H4; formed C1–H4, C2–O3; activation energy 55.2 kcal/mol; energy change -27.7 kcal/mol

---

OC1=[C:3](O)C[NH:4]1.SP1C[C:2]1=[CH2:1] → OC1=[N:4]C[C@:3]1(O)[CH2:1][C@@H:2]1CP1S (addition): broken N4–H5; formed C1–C3, C2–H5; activation energy 13.8 kcal/mol; energy change -52.0 kcal/mol

OC1=[C:3](O)C[NH:4]1.SP1C[C:2]1=[CH2:1] → OC1=[N:4]C[C@@:3]1(O)[C@:2]1([CH3:1])CP1S (addition): broken N4–H5; formed C1–H5, C2–C3; activation energy 13.8 kcal/mol; energy change -54.2 kcal/mol

O[C:3]1=C([OH:4])NC1.SP1C[C:2]1=[CH2:1] → O[C@@:3]1([C@@:2]2([CH3:1])CP2S)CNC1=[O:4] (addition): broken O4–H5; formed C1–H5, C2–C3; activation energy 14.2 kcal/mol; energy change -71.4 kcal/mol

O[C:4]1=C([OH:3])CN1.SP1C[C:2]1=[CH2:1] → O[C@:4]1([C@:2]2([CH3:1])CP2S)NCC1=[O:3] (addition): broken O3–H5; formed C1–H5, C2–C4; activation energy 14.9 kcal/mol; energy change -55.6 kcal/mol

O[C:3]1=C([OH:4])NC1.SP1C[C:2]1=[CH2:1] → O[C@@:3]1([CH2:1][C@H:2]2CP2S)CNC1=[O:4] (addition): broken O4–H5; formed C1–C3, C2–H5; activation energy 16.2 kcal/mol; energy change -68.8 kcal/mol